Easiest reactions found, calculated (gas phase, electronic energies; relative to separate molecules; ±3 kJ/mol)

Start: CC(=O)OCC#N.O=CO
- CC(=O)OCC(=N)OC=O: barrier 95 kJ/mol, ΔE -17 kJ/mol  (addition)
- CC(=O)OC=C=NC(O)O: barrier 210 kJ/mol, ΔE 124 kJ/mol  (addition)
- CC(=O)OC/C(O)=N/C=O: barrier 244 kJ/mol, ΔE -46 kJ/mol